[R]CC(F)CN (loss of hydrogen fluoride): calculated barriers against R (gas phase, no zero-point energy; products apart; closed-shell steps only; lowest routes found; from a machine-learned potential, ±0.5 kcal/mol)

R = acetyl: CC(=O)CC(F)CN → CC(=O)/C=C/CN.F

R,barrier / kcal/mol,reaction energy / kcal/mol
silyl,55,15
acetyl,57,14
H,58,18
cyano,60,14
hydroxymethyl,60,16